Isomers by computed energy, kcal/mol (gas phase, electronic energies; best shapes found; machine-learned potential, ±0.5 kcal/mol)

C/C(F)=C1/CCC(=N)C1  0
C/C(F)=C1/CC=C(N)C1  1
C[C@]1(F)[C@@H]2C=C(N)C[C@@H]21  10
C/C(F)=C(\C)CC=C=N  25

C/N=C(/CO)CCl  0
C=NC(CO)CCl  2
OC1(CCl)CNC1  5
OCC1(Cl)CNC1  8
OCC1(CCl)CN1  8
[CH2-]/[NH+]=C(/CO)CCl  28